Computed reactions, easiest found (gas phase, electronic energies; products apart)

product, barrier, reaction energy (kcal/mol)

C=C1C(=S)/C1=N/NCC
C=C=C(C#[S+])[N-]NCC	23.6 ± 0.6	+13.6 ± 0.7  (ring opening)
CC/N=N/C1=C(C)C1=S	33.0 ± 0.8	-10.2 ± 0.6  ([1,5] hydrogen shift)
C=C.C=C1C(=S)C1N=N	64.8 ± 0.6	+25.6 ± 0.6  (loss of ethylene)

* * *

CC1=CO[C@H]2[C@H](C)[C@@H]12
CC1=COCC(C)=C1	43.1 ± 0.4	-13.2 ± 0.3
C/C=C/C=C(/C)C=O	45.0 ± 0.3	-13.1 ± 0.3
C/C=C\C=C(\C)C=O	61.5 ± 2.0	-11.6 ± 0.3
C/C=C1\C=C(C)CO1	84.7 ± 2.0	-14.2 ± 0.3
CC1=C[C@@H]1[C@H](C)C=O	90.0 ± 0.3	+24.3 ± 0.3

* * *

CCC(C)=C=C(O)Br
Br.CCC(C)=C=C=O	31.7 ± 0.6	+6.4 ± 0.6  (loss of hydrogen bromide)
CC/C(C)=C\C(=O)Br	44.5 ± 0.6	-35.9 ± 0.6  ([1,3] hydrogen shift)
C=C.CC#CC(O)Br	57.5 ± 0.6	+26.1 ± 0.6  (loss of ethylene)
C.CCC#CC(=O)Br	78.0 ± 0.6	+3.8 ± 0.6  (loss of methane)
CC.CC#CC(=O)Br	79.1 ± 0.6	+5.8 ± 0.6  (loss of ethane)